Calculated reactions, lowest barriers found (electronic energies, gas phase; reactants and products apart; closed-shell steps only)

Reactant: C/C(=N/CO)C(C)(C)F
Product: C=O.CC(=N)C(C)(C)F
Reaction energy: 12.4 ± 0.6 kcal/mol
Barrier: 43.0 ± 0.6 kcal/mol

Reactant: C/C(=N/CO)C(C)(C)F
Product: C=C(C)/C(C)=N\CO.F
Reaction energy: 14.0 ± 0.6 kcal/mol
Barrier: 60.9 ± 0.6 kcal/mol

Reactant: C/C=C(\C)C(CO)O/C=N/C
Product: C/C(=C\CO)C(C)N(C)C=O
Reaction energy: -13.2 ± 0.8 kcal/mol
Barrier: 38.6 ± 0.8 kcal/mol

Reactant: C/C=C(\C)C(CO)O/C=N/C
Product: C=O.CC/C(C)=C/O/C=N/C
Reaction energy: 21.5 ± 0.8 kcal/mol
Barrier: 46.6 ± 0.8 kcal/mol

Reactant: C/C=C(\C)C(CO)O/C=N/C
Product: C/C=C(\C)CO/C=N/C.C=O
Reaction energy: 21.7 ± 0.8 kcal/mol
Barrier: 96.1 ± 0.8 kcal/mol

Reactant: C/C=C(\C)C(CO)O/C=N/C
Product: C/N=C/OCCO.CC#CC
Reaction energy: 33.4 ± 0.8 kcal/mol
Barrier: 132.7 ± 0.8 kcal/mol

Reactant: CO[C@H]1C=N[C@]2(C1)SC2=O
Product: COC1C=NC(=S)C1.[C-]#[O+]
Reaction energy: -2.8 ± 0.7 kcal/mol
Barrier: 29.7 ± 0.7 kcal/mol

Reactant: CO[C@H]1C=N[C@]2(C1)SC2=O
Product: COC1C=NC(=O)C(=S)C1
Reaction energy: -3.3 ± 0.7 kcal/mol
Barrier: 41.9 ± 0.7 kcal/mol

Reactant: CO[C@H]1C=N[C@]2(C1)SC2=O
Product: COC1C=NC(C(=O)S)=C1
Reaction energy: -6.2 ± 0.7 kcal/mol
Barrier: 47.1 ± 2.1 kcal/mol

Reactant: CO[C@H]1C=N[C@]2(C1)SC2=O
Product: COC1C=NC(=S)C(=O)C1
Reaction energy: -1.6 ± 0.7 kcal/mol
Barrier: 49.1 ± 0.7 kcal/mol

Reactant: CO[C@H]1C=N[C@]2(C1)SC2=O
Product: COC1C=NC(C(O)=S)=C1
Reaction energy: -4.3 ± 0.7 kcal/mol
Barrier: 53.3 ± 0.7 kcal/mol

Reactant: CO[C@H]1C=N[C@]2(C1)SC2=O
Product: CO.O=C1SC12C=CC=N2
Reaction energy: 12.1 ± 0.7 kcal/mol
Barrier: 66.1 ± 0.7 kcal/mol

Reactant: CO[C@H]1C=N[C@]2(C1)SC2=O
Product: COC1=CN=C(SC=O)C1
Reaction energy: -9.1 ± 0.7 kcal/mol
Barrier: 69.0 ± 0.7 kcal/mol

Reactant: CO[C@]1(C)CCO[C@H]1C
Product: CC1=CCOC1C.CO
Reaction energy: 15.4 ± 0.4 kcal/mol
Barrier: 68.4 ± 0.4 kcal/mol

Reactant: CO[C@]1(C)CCO[C@H]1C
Product: COC1OCCC1(C)C
Reaction energy: -7.1 ± 0.4 kcal/mol
Barrier: 97.1 ± 0.4 kcal/mol

Reactant: CO[C@]1(C)CCO[C@H]1C
Product: C=C(CCOCC)OC
Reaction energy: 14.9 ± 0.4 kcal/mol
Barrier: 108.6 ± 0.4 kcal/mol

Reactant: CO[C@]1(C)CCO[C@H]1C
Product: COC1CCOC1(C)C
Reaction energy: -1.2 ± 0.4 kcal/mol
Barrier: 122.8 ± 0.4 kcal/mol

Reactant: NC(N)/C(Cl)=C\Br
Product: Cl/C=C/Br.N=CN
Reaction energy: 12.5 ± 0.5 kcal/mol
Barrier: 57.0 ± 0.5 kcal/mol

Reactant: NC(N)/C(Cl)=C\Br
Product: N.N=C/C(Cl)=C\Br
Reaction energy: 12.5 ± 0.5 kcal/mol
Barrier: 58.1 ± 0.5 kcal/mol

Reactant: NC(N)/C(Cl)=C\Br
Product: N[C@H]1[C@H](Br)[C@@]1(N)Cl
Reaction energy: 7.5 ± 0.5 kcal/mol
Barrier: 67.1 ± 0.5 kcal/mol

Reactant: NC(N)/C(Cl)=C\Br
Product: N/C=C(\Cl)C(N)Br
Reaction energy: -9.7 ± 0.5 kcal/mol
Barrier: 67.8 ± 2.1 kcal/mol

Reactant: NC(N)/C(Cl)=C\Br
Product: NC(N)(Cl)/C=C/Br
Reaction energy: -5.9 ± 0.5 kcal/mol
Barrier: 70.3 ± 0.5 kcal/mol

Reactant: NC(N)/C(Cl)=C\Br
Product: Cl.NC(N)C#CBr
Reaction energy: 37.6 ± 0.5 kcal/mol
Barrier: 76.8 ± 0.5 kcal/mol

Reactant: CCOC1C=C1.NC1=C(N)OC1
Product: CCO[C@H]1[C@@H]2OCC(N)=C(N)[C@H]12
Reaction energy: -70.0 ± 0.8 kcal/mol
Barrier: 45.2 ± 0.9 kcal/mol

Reactant: C=CC/N=C(N)\N=C\Br
Product: C=C/C=N/C(N)=N\CBr
Reaction energy: -6.6 ± 0.6 kcal/mol
Barrier: 28.3 ± 0.6 kcal/mol

Reactant: C=C=C(C)S/N=N\C
Product: C=C(/N=N/C)C(C)=S
Reaction energy: -19.5 ± 0.6 kcal/mol
Barrier: 26.6 ± 0.6 kcal/mol

Reactant: C=C=C(C)S/N=N\C
Product: C=C=C(C)SC.N#N
Reaction energy: -58.5 ± 0.6 kcal/mol
Barrier: 30.5 ± 2.1 kcal/mol

Reactant: C=C=C(C)S/N=N\C
Product: CC#CCN(C)N=S
Reaction energy: 1.6 ± 0.6 kcal/mol
Barrier: 40.7 ± 0.6 kcal/mol